Calculated reactions, lowest barriers found (gas phase, electronic energies; relative to separate molecules; machine-learned potential)

C[C@@H]1[C@H](C)[C@H]1N.ON1C=C1

| product | barrier (kJ/mol) | reaction energy (kJ/mol) | kind |
|---|---|---|---|
| C[C@@H]1[C@H](C)[C@H]1[NH2+][CH-]/C=N/O | 99 ± 9 | -123 ± 3 |  |